Isomers, calculated energies in kJ/mol (electronic energies, gas phase; best shapes found; from a machine-learned potential, ±3 kJ/mol)

| isomer | energy |
|---|---|
| O=C(/C=N/S)CCN=C=CO | 0 |
| O=C(/C=N\S)CCN=C=CO | 14 |
| O/C=C1\NCCC(=C=NS)O1 | 15 |
| OC=C=NCCC(O)=C=NS | 105 |